Retro-[4+2] cycloaddition, calculated (gas phase, no zero-point energy; products apart; closed-shell steps only)

(reaction energy; kcal/mol)
- CC1N(C)N=C=CC1(C)C → C/C=N\C.CC(C)=CC#N: -43.5 ± 0.7
- CCC1N=C=NC(=N)S1 → CCC=S.N#CN=C=N: 10.3 ± 0.6
- COC1CCN=C=C1C → C=C.CO/C=C(\C)C#N: -19.4 ± 0.7
- CCC1N=C=NC(=N)S1 → CC/C=N/C#N.N=C=S: -13.5 ± 0.6
- CC1(O)CC=C=CO1 → C#CC=C.CC(=O)O: -17.5 ± 0.3
- OC1=C=CSCN1 → C#CC(=N)O.C=S: 19.1 ± 0.5
- C=C1CC2=C(C(=C)O1)C2C → C=C=C1C(=C)C1C.C=C=O: 23.5 ± 0.5
- CC1(C)CCC(O)=CS1 → C=C(C)C.C=C(O)C=S: 36.1 ± 0.7
- O=C(F)C1=NOCCC1=O → C=C.O=C=C(N=O)C(=O)F: 44.2 ± 0.7
- CC1C=COC(=S)C1 → C/C=C\C=O.C=C=S: 38.9 ± 0.6